Calculated barriers for different R in [R]C1C=COC1 (gas phase, no zero-point energy; closed-shell steps only; lowest routes found)

R = dimethylamino: CN(C)C1C=COC1 → CN(C)[C@H]1[C@H]2CO[C@H]21

| R | barrier (kcal/mol) | reaction energy (kcal/mol) |
|---|---|---|
| ethyl | 95.3 ± 0.3 | 34.0 ± 0.3 |
| 4-methoxyphenyl | 95.8 ± 0.5 | 33.8 ± 0.5 |
| 4-fluorophenyl | 95.9 ± 0.8 | 33.8 ± 0.8 |
| 4-cyanophenyl | 96.0 ± 0.9 | 33.9 ± 0.9 |
| 4-pyridyl | 96.0 ± 0.8 | 34.0 ± 0.8 |
| propynyl | 96.2 ± 0.3 | 32.7 ± 0.3 |
| 2-thienyl | 96.6 ± 0.7 | 33.8 ± 0.7 |
| dimethylamino | 97.1 ± 0.6 | 34.2 ± 0.6 |
| trifluoromethyl | 98.7 ± 0.7 | 38.3 ± 0.6 |